Easiest reactions found, calculated (gas phase, no zero-point energy; reactants and products apart; closed-shell steps only)

**O=C1C=NOC1.ONCOP**
1. O=C1CON(POCNO)C1; activation energy 183 ± 4 kJ/mol, ΔE -66 ± 3 kJ/mol  (addition)
2. ONCO[PH2]1OC12C=NOC2; activation energy 185 ± 3 kJ/mol, ΔE 18 ± 3 kJ/mol  ([2+1] cycloaddition)
3. ONCOPOC1C=NOC1; activation energy 205 ± 3 kJ/mol, ΔE -119 ± 3 kJ/mol  (addition)

**CC(C=O)B(O)O**
1. C/C=C/O.O=BO; activation energy 140 ± 2 kJ/mol, ΔE 155 ± 2 kJ/mol
2. C/C=C\O.O=BO; activation energy 147 ± 2 kJ/mol, ΔE 154 ± 2 kJ/mol
3. C/C=C/OB(O)O; activation energy 153 ± 2 kJ/mol, ΔE -66 ± 2 kJ/mol  ([1,3] shift of a group)
4. C/C(=C/O)B(O)O; activation energy 259 ± 2 kJ/mol, ΔE 22 ± 2 kJ/mol  ([1,3] hydrogen shift)
5. CC=C=O.OBO; activation energy 264 ± 2 kJ/mol, ΔE 152 ± 2 kJ/mol
6. C[C@H]1B(O)O[C@H]1O; activation energy 265 ± 2 kJ/mol, ΔE 86 ± 2 kJ/mol
7. CC(=C=O)B(O)O.[H][H]; activation energy 316 ± 2 kJ/mol, ΔE 121 ± 2 kJ/mol  (loss of hydrogen)
8. CO/C=C\B(O)O; activation energy 370 ± 2 kJ/mol, ΔE 68 ± 2 kJ/mol  ([1,3] shift of a group)

**NCN=C=C(N)OCN**
1. C=N.NC/N=C\C(N)=O; activation energy 111 ± 3 kJ/mol, ΔE -80 ± 3 kJ/mol
2. C=N.N#CC(N)OCN; activation energy 134 ± 3 kJ/mol, ΔE -21 ± 3 kJ/mol
3. N=C(/C=N\CN)OCN; activation energy 203 ± 3 kJ/mol, ΔE -103 ± 3 kJ/mol  ([1,3] hydrogen shift)

**C=CC(=C=C=S)C(P)ON**
1. C=C/C(=C\C#[S+])C(P)O[NH-]; activation energy 155 ± 9 kJ/mol, ΔE 113 ± 9 kJ/mol  ([1,5] hydrogen shift)
2. C=CC#CC=S.NOC=P; activation energy 223 ± 3 kJ/mol, ΔE 107 ± 3 kJ/mol

**CSCC(C=O)Cc1ccccc1**
1. CSC[C@H]1CC2=C[C@@H]3C=C[C@H]2[C@H]1O3; activation energy 252 ± 4 kJ/mol, ΔE 203 ± 4 kJ/mol
2. C=O.CSC/C=C/c1ccccc1; activation energy 298 ± 4 kJ/mol, ΔE 114 ± 4 kJ/mol  (loss of formaldehyde)
3. CSC[C@H](C=O)[C@H]1[C@H]2C=CC=C[C@H]21; activation energy 370 ± 9 kJ/mol, ΔE 148 ± 4 kJ/mol

**CN1CC12CCS2**
1. [CH2-]/[N+](C)=C1\CCS1; activation energy 174 ± 2 kJ/mol, ΔE 88 ± 2 kJ/mol  (ring opening)
2. C/N=C1\CCSC1; activation energy 223 ± 9 kJ/mol, ΔE -136 ± 2 kJ/mol
3. C=NCC1CCS1; activation energy 237 ± 9 kJ/mol, ΔE -56 ± 2 kJ/mol
4. CN1CC1CC=S; activation energy 292 ± 2 kJ/mol, ΔE 5 ± 2 kJ/mol